Addition: 6 computed examples (gas phase, electronic energies; relative to separate molecules; closed-shell steps only; machine-learned potential, ±3 kJ/mol)

barrier, reaction energy in kJ/mol
- C=C(C)C(=O)Cl.CCOC(=N)N → CCOC(=N)NC(C)(C)C(=O)Cl: 189, -77
- C=C(Cl)C(=N)O.C=CNF → C=C(Cl)C(=N)OC(C)NF: 120, -94
- COP(=O)(OC)OC.P → CO[PH](OC)(OC)OP: 264, +118
- CC1=C=C(N)S1.S=C=C=CCl → CC1=C(C([S-])=C=CCl)C(=[NH2+])S1: -8, -217
- NC1=CCP1N.O=c1nn[nH][nH]1 → N=C1[C@@H](O[C@H]2N=NNN2)CP1N: 268, +39
- C=NPCC.SC1CC=CC1 → CCPNC[C@@H]1C=C[C@H](S)C1: 146, -99